Easiest reactions found, calculated (gas phase, no zero-point energy; products apart; closed-shell steps only)

From NCCCF
1. C=CCN.F; Ea = 62.3 ± 0.4 kcal/mol, ΔE = 13.7 ± 0.4 kcal/mol
2. C=CCF.N; Ea = 66.5 ± 0.4 kcal/mol, ΔE = 16.3 ± 0.3 kcal/mol
3. C1CNC1.F; Ea = 74.5 ± 0.4 kcal/mol, ΔE = 23.5 ± 0.4 kcal/mol
4. CC(F)CN; Ea = 81.6 ± 0.4 kcal/mol, ΔE = -4.5 ± 0.3 kcal/mol
5. C=N.CCF; Ea = 86.5 ± 2.0 kcal/mol, ΔE = 21.2 ± 0.4 kcal/mol
6. C=CN.CF; Ea = 93.9 ± 0.3 kcal/mol, ΔE = 21.8 ± 0.3 kcal/mol
7. N=CCCF.[H][H]; Ea = 105.4 ± 0.3 kcal/mol, ΔE = 29.8 ± 0.3 kcal/mol
8. CC(N)CF; Ea = 119.0 ± 0.4 kcal/mol, ΔE = -3.0 ± 0.3 kcal/mol

From NC(COC(F)(F)F)B(O)O
1. C=CN.OB(O)OC(F)(F)F; Ea = 42.9 ± 0.8 kcal/mol, ΔE = -10.7 ± 0.8 kcal/mol
2. CC(N)(OC(F)(F)F)B(O)O; Ea = 52.7 ± 0.8 kcal/mol, ΔE = -2.2 ± 0.8 kcal/mol
3. N.OB(O)/C=C\OC(F)(F)F; Ea = 67.3 ± 0.8 kcal/mol, ΔE = 12.7 ± 0.8 kcal/mol
4. NCCOC(F)(F)F.O=BO; Ea = 74.6 ± 0.8 kcal/mol, ΔE = 27.6 ± 0.8 kcal/mol
5. F.OB(O)C1COC(F)(F)N1; Ea = 84.7 ± 0.8 kcal/mol, ΔE = 6.8 ± 0.8 kcal/mol
6. COC(F)(F)F.N=CB(O)O; Ea = 116.5 ± 0.8 kcal/mol, ΔE = 22.4 ± 0.8 kcal/mol

From O=C1CNC2CN12
1. [O-]C1=NCC=[NH+]C1; Ea = 14.1 ± 0.5 kcal/mol, ΔE = 13.0 ± 0.5 kcal/mol
2. OC1=NCC=NC1; Ea = 65.2 ± 0.5 kcal/mol, ΔE = -21.4 ± 0.5 kcal/mol

From CN(C)C(N)CCF
1. CNC.N=CCCF; Ea = 52.0 ± 0.6 kcal/mol, ΔE = 17.8 ± 0.6 kcal/mol
2. CNC.N/C=C/CF; Ea = 62.6 ± 0.6 kcal/mol, ΔE = 18.9 ± 0.6 kcal/mol
3. C=CC(N)N(C)C.F; Ea = 63.1 ± 0.6 kcal/mol, ΔE = 13.5 ± 0.6 kcal/mol
4. CN(C)/C=C/CF.N; Ea = 65.4 ± 0.6 kcal/mol, ΔE = 12.3 ± 0.6 kcal/mol
5. CCF.CN(C)C=N; Ea = 75.2 ± 0.6 kcal/mol, ΔE = 7.3 ± 0.6 kcal/mol